Isomers, calculated energies in kcal/mol (electronic energies, gas phase; best shapes found)

isomer,energy
C[Se]C/C=C\Br,0.0
C=C(Br)C[Se]C,0.1 ± 0.4
C[Se]/C=C/CBr,1.0 ± 0.4
C=CC(Br)[Se]C,2.0 ± 0.4
C[Se][C@@H]1C[C@H]1Br,8.9 ± 0.4

---

isomer,energy
O/[NH+]=C/CF,0.0
N=CC([OH2+])F,1.1 ± 0.4
[OH2+]/N=C/CF,27.2 ± 0.4

---

isomer,energy
NCC(O)CC(=O)O,0.0
NCC1CC(O)(O)O1,24.9 ± 0.6
NCC(O)C=C(O)O,26.3 ± 0.6

---

isomer,energy
CC(C=C=N)SN,0.0
CC(C#CN)SN,12.8 ± 0.5
CC1/C(=C\N)S1=N,35.0 ± 0.5

---

isomer,energy
O=C=CP=C=CF,0.0
O=C1CC(F)=C=P1,16.1 ± 0.5
O=C1CP=C=C1F,20.7 ± 2.1
C=C1OC(F)=C=P1,24.4 ± 0.5
O=C1CP1C#CF,31.2 ± 0.5
C=C1OP1C#CF,32.2 ± 0.5

---

isomer,energy
C=C(N)/C=C/Br,0.0
NC1=CC(Br)C1,4.2 ± 0.4
CC(Br)C=C=N,5.0 ± 0.4